Calculated relative energies of isomers, kcal/mol (gas phase, no zero-point energy; best shapes found; ±0.6 kcal/mol)

B1C[C@H]2N=CO[C@@H]2S1 < C1=NC2C[BH-](C=[S+]2)O1 < C1=NC2C[BH-]3C(O1)[S+]32 < O=C/N=C\C[BH-]1C=[S+]1
0.0, 4.8, 11.4, 28.3